Computed reactions, easiest found (gas phase, electronic energies; products apart; ±3 kJ/mol)

reaction, reaction energy, barrier (kJ/mol)
C=CC(P)(N=C)NN=C>>C=C/C(P)=N\CCN=N,-19,131
C=CC(P)(N=C)NN=C>>C=N/C(P)=C/CCN=N,-16,172
C=CC(P)(N=C)NN=C>>C#N.C=NN/C(P)=C/C,-7,172